Loss of hydrogen chloride: 17 computed examples (gas phase, electronic energies; products apart; closed-shell steps only)

(barrier, reaction energy; kcal/mol)
- C=C[C@](C)([SiH3])[C@](N)(S)Cl → C=CC(C)([SiH3])C(=N)S.Cl: 22.4 ± 0.7, 9.2 ± 0.6
- CC(N)(Cl)OC(=O)F → CC(=N)OC(=O)F.Cl: 27.7 ± 0.6, 12.3 ± 0.6
- C=C(C)C1=C(C(O)Cl)C1 → C=C(C)C1=C(C=O)C1.Cl: 29.6 ± 0.6, 8.6 ± 0.6
- C=CN[C@](Cl)(C#N)[C@@H](C)F → C=C/N=C(\C#N)C(C)F.Cl: 30.1 ± 0.7, 11.1 ± 0.7
- COC(C)(CNO)C(=O)Cl → COC1(C)CN(O)C1=O.Cl: 33.0 ± 0.7, 14.7 ± 0.7
- C=CN[C@](Cl)(C#N)[C@@H](C)F → C=C/N=C(/C#N)C(C)F.Cl: 33.6 ± 0.7, 15.7 ± 0.7
- CC(O)(Cl)CSC1=CC1 → CC(=O)CSC1=CC1.Cl: 35.7 ± 0.6, 10.7 ± 0.6
- C/C=C1/NCOC1Cl → C=CC1=COCN1.Cl: 39.0 ± 0.6, 18.0 ± 0.6
- ClNC1=CCCCO1 → Cl.N=C1C=CCCO1: 39.4 ± 2.1, -21.0 ± 0.6
- CC[C@](C)(Cl)[C@@](C)(CF)SC → C=C(CC)C(C)(CF)SC.Cl: 42.5 ± 0.8, 15.9 ± 0.8
- C/C=C(/[C@H](C)N)[C@](C)(Cl)Br → C=C/C(=C(/C)Br)C(C)N.Cl: 43.4 ± 0.7, 11.9 ± 0.7
- C=C(C)C1=C(C(O)Cl)C1 → C=C(C)C1=CC/1=C/O.Cl: 46.2 ± 0.7, 26.3 ± 0.6
- CC1(Cl)CCOC1=C=C=O → CC1=CCOC1=C=C=O.Cl: 54.0 ± 0.8, 11.0 ± 0.7
- C=C1CCC(N)(Cl)NC1 → C=C1CCC(=N)NC1.Cl: 54.9 ± 0.6, 12.0 ± 0.7
- CC(Cl)C(=N)N → CC1NC1=N.Cl: 55.1 ± 0.4, 47.5 ± 0.4
- CC1=C([C@H](C)[C@@H](Cl)Br)[C@@H](C)O1 → CC1=C(/C(C)=C\Br)C(C)O1.Cl: 57.1 ± 0.8, 10.7 ± 0.8
- C#C/C(CC)=C(/C)Cl → C#CC(=C=C)CC.Cl: 73.5 ± 0.6, 32.3 ± 0.6